Computed reactions and their energies (electronic energies, gas phase; reactants and products apart; machine-learned potential, ±0.7 kcal/mol)

{
 "reactant": "CCC/C=C/OC(C)(C)Cl",
 "reactions_kcal_mol": [
  {
   "product": "C=C(C)O/C=C/CCC.Cl",
   "reaction_energy": 20.4,
   "type": "loss of hydrogen chloride"
  },
  {
   "product": "C=C(C)Cl.CCCCC=O",
   "reaction_energy": 11.7
  },
  {
   "product": "C=C(C)Cl.CCC/C=C/O",
   "reaction_energy": 20.2
  },
  {
   "product": "C#CCCC.CC(C)(O)Cl",
   "reaction_energy": 27.1
  }
 ]
}

{
 "reactant": "CC[C@@](C)(SCF)[C@H](S)OC",
 "reactions_kcal_mol": [
  {
   "product": "CCC(C)(C=S)SCF.CO",
   "reaction_energy": 16.5,
   "type": "loss of methanol"
  },
  {
   "product": "CC[C@@](C)(S)[C@@H](OC)SCF",
   "reaction_energy": 0.0
  },
  {
   "product": "CCC(C)SCF.COC=S",
   "reaction_energy": 10.0
  },
  {
   "product": "C/C=C(/C)SCF.COCS",
   "reaction_energy": 23.3
  }
 ]
}

{
 "reactant": "C1C2[SiH2]ON12.CN=C=NS",
 "reactions_kcal_mol": [
  {
   "product": "CN1[SiH2]C2CN2O/C1=N\\S",
   "reaction_energy": -34.9
  }
 ]
}

{
 "reactant": "CC(=S)CN.CC1C=C1O",
 "reactions_kcal_mol": [
  {
   "product": "C[C@@H]1C(=O)[C@H]1S[C@@H](C)CN",
   "reaction_energy": -42.2,
   "type": "addition"
  },
  {
   "product": "C[C@@H](CN)S[C@@H]1C(=O)[C@@H]1C",
   "reaction_energy": -42.0,
   "type": "addition"
  }
 ]
}

{
 "reactant": "CC(C=N)N=O.CSSCC=O",
 "reactions_kcal_mol": [
  {
   "product": "CSSCC(O)N/C=C(/C)N=O",
   "reaction_energy": -26.5,
   "type": "addition"
  }
 ]
}

{
 "reactant": "NOC#CO.O=C(O)CF",
 "reactions_kcal_mol": [
  {
   "product": "NOC(=C=O)C(O)(O)CF",
   "reaction_energy": -40.9,
   "type": "addition"
  },
  {
   "product": "NO/C=C(\\O)O/C(O)=C\\F",
   "reaction_energy": -24.1,
   "type": "addition"
  }
 ]
}